Easiest reactions found, calculated (gas phase, electronic energies; reactants and products apart; from a machine-learned potential)

CSC1(C)NC=NC1=O

| product | barrier (kcal/mol) | reaction energy (kcal/mol) |
|---|---|---|
| C=S.Cc1[nH]cnc1O | 40.4 ± 0.6 | 27.2 ± 0.6 |
| CSC1(C)O/C1=N/C=N | 51.7 ± 0.6 | 48.7 ± 0.6 |
| C[SH+]C1(C)N=CN=C1[O-] | 53.1 ± 0.7 | 41.3 ± 0.7 |
| C[S+]1N2CN=C([O-])C21C | 83.0 ± 2.1 | 64.8 ± 0.6 |
| C.CSC1=NC=NC1=O | 93.2 ± 0.6 | 25.7 ± 0.6 |

---

CSN=C=O.PC(S)/C=C\Br

| product | barrier (kcal/mol) | reaction energy (kcal/mol) |
|---|---|---|
| CS/N=C(/O)SC(P)/C=C\Br | 37.0 ± 0.8 | -8.8 ± 0.8 |
| CS/N=C(/O)C(Br)/C=C(\P)S | 46.9 ± 0.8 | -12.0 ± 0.8 |
| CS/N=C(/O)PC(S)/C=C\Br | 59.5 ± 0.8 | -10.4 ± 0.8 |

---

C=C(CSC)C(=C)OC=O

| product | barrier (kcal/mol) | reaction energy (kcal/mol) |
|---|---|---|
| C=C(C)C(=C)OC=O.C=S | 42.1 ± 0.7 | 24.8 ± 0.7 |
| C=C(CSC)C(C)=O.[C-]#[O+] | 43.6 ± 0.7 | -5.8 ± 0.7 |
| C=C=C(COC=O)CSC | 55.0 ± 0.7 | 13.8 ± 0.7 |
| C#CC(=C)CSC.O=CO | 61.4 ± 0.7 | 28.6 ± 0.7 |
| C=C=C(C)CSC.O=C=O | 63.9 ± 0.7 | -8.7 ± 0.7 |
| C=C1OCOC/C1=C\SC | 70.5 ± 0.7 | 11.6 ± 0.7 |